Computed reactions, easiest found (gas phase, no zero-point energy; relative to separate molecules; from a machine-learned potential, ±0.6 kcal/mol)

From NN.O=C(O)CC(F)F
* NNC(O)(O)CC(F)F, Ea = 38 kcal/mol, reaction energy -5 kcal/mol  (addition)